Easiest reactions found, calculated (gas phase, no zero-point energy; products apart; from a machine-learned potential, ±3 kJ/mol)

N#CC(O)(CCl)C(N)=O

| product | barrier (kJ/mol) | reaction energy (kJ/mol) | kind |
|---|---|---|---|
| N#CC(O)(CCl)C(=N)O | 215 | 61 | [1,3] hydrogen shift |
| N.N#CC(=O)CCl.[C-]#[O+] | 232 | 143 |  |
| N=C=C(O)CCl.N=C=O | 267 | 186 | loss of isocyanic acid |
| N#C/C(=C\Cl)C(N)=O.O | 310 | 41 | loss of water |
| NC(=O)C(=O)CCl.[C-]#[NH+] | 344 | 130 |  |
| N#CC(O)CCl.N=C=O | 383 | 72 | loss of isocyanic acid |